Computed reactions, easiest found (gas phase, no zero-point energy; relative to separate molecules; products apart, ions in contact; closed-shell steps only)

product, barrier, reaction energy (kcal/mol)

C#CC1=CC1.N#C/N=C/C=S
C#C[C@]12C[C@H]1N=C=N[C@H]2C=S	16.4 ± 0.8	-22.6 ± 0.8
S=CC1C=C(C2=CC2)N=C=N1	28.1 ± 0.8	-12.2 ± 0.8
S=CC1N=C=NC=C1C1=CC1	32.2 ± 0.8	-12.7 ± 0.8

S=C(Cl)SC1NO1
O=CNSC(=S)Cl	13.1 ± 0.5	-59.6 ± 0.5
N=COSC(=S)Cl	22.1 ± 0.6	-39.5 ± 0.5
O=CNCl.S=C=S	30.6 ± 0.5	-44.0 ± 0.5

C/C=C(\F)OC
CC(C)C(=O)F	54.3 ± 2.0	-35.0 ± 0.4
[CH2-]/[O+]=C(/F)CC	63.5 ± 0.4	52.1 ± 0.4
C/C=C1\CO1.F	91.4 ± 0.4	28.2 ± 0.4
C/C=C\F.C=O	115.1 ± 0.4	16.8 ± 0.4

CC[C@H](CO)O[C@H](O)Cl
CCC(CO)OC=O.Cl	24.7 ± 0.6	-5.0 ± 0.6
CCC(O)CO.O=CCl	43.3 ± 0.7	8.4 ± 0.6
C/C=C/CO.OC(O)Cl	61.4 ± 0.6	16.0 ± 0.6
CC/C=C/O.OC(O)Cl	68.1 ± 0.6	13.2 ± 0.6
C=C(CC)OC(O)Cl.O	74.8 ± 0.6	8.6 ± 0.6

C/C([O-])=C/S(C)=O
CO/C(C)=C\S[O-]	53.0 ± 2.1	22.6 ± 0.5
CC(O)=C=S(C)[O-]	98.6 ± 0.6	28.0 ± 0.5

C/C([O-])=C\c1ccccc1
C=C(O)[CH-]c1ccccc1	50.3 ± 0.4	23.0 ± 0.4
C/C(O)=[C-]\c1ccccc1	60.6 ± 0.4	36.9 ± 0.4
C/C(O)=C\c1[c-]cccc1	85.3 ± 0.5	51.2 ± 0.5
CC1(c2ccccc2)[CH-]O1	95.8 ± 2.0	64.9 ± 0.4

C=C(C)P(C)Br.C=CC[SiH3]
C=C(CCCC[SiH3])P(C)Br	31.2 ± 0.7	-22.0 ± 0.7
CP(Br)C(C)(C)C/C=C/[SiH3]	33.8 ± 0.7	-23.6 ± 0.7
C=C(CC(C)C[SiH3])P(C)Br	35.5 ± 0.7	-22.2 ± 0.7
CP(Br)C(C)(C)C/C=C\[SiH3]	36.1 ± 0.7	-22.7 ± 0.7
C=CC[SiH2]CC(C)P(C)Br	53.0 ± 0.8	-29.4 ± 0.7
C=C(C)PC.C=CC[SiH2]Br	54.2 ± 0.7	-13.2 ± 0.7

C=C([O-])CC(C)C
[CH2-]C(C)CC(C)=O	41.2 ± 0.3	38.1 ± 0.3
C=C(O)[CH-]C(C)C	49.4 ± 0.3	30.3 ± 0.3
C=C([CH2-])O.C=CC	60.5 ± 0.3	50.1 ± 0.3
[CH-]=C(O)CC(C)C	61.5 ± 0.3	41.3 ± 0.3

C=C(F)C#CF.[SiH3]C1=NC1
FC1=C=C(F)N2CC2([SiH3])C1	11.1 ± 0.7	-43.8 ± 0.7
FC=C=C(F)C[SiH2]C1=NC1	25.7 ± 0.7	-45.4 ± 0.7
CC(F)=C=C(F)[SiH2]C1=NC1	34.1 ± 0.7	-47.5 ± 0.7

C=C1C/C1=C(/Cl)OCC
C=C1CC1(CC)C(=O)Cl	55.4 ± 2.1	-36.4 ± 0.6
C=C1C=C1C(Cl)OCC	110.8 ± 2.1	11.7 ± 0.6

CC[C@]1(F)[C@H](Cl)CN1C(C)C
C=CCl.CC/C(F)=N/C(C)C	70.2 ± 2.1	12.0 ± 0.8
CCC1(F)C=CN1C(C)C.Cl	74.2 ± 0.8	26.5 ± 0.8
C=CC.CC[C@@]1(F)NC[C@H]1Cl	78.1 ± 0.8	23.1 ± 0.8
CCC1(F)[C-](Cl)C[NH+]1C(C)C	79.1 ± 0.8	57.1 ± 0.8

C=C([O-])CC#N
C=C(O)[CH-]C#N	37.0 ± 0.4	11.5 ± 0.4
C/C([O-])=C/C#N	52.3 ± 0.4	-14.6 ± 0.4
C/C([O-])=C\C#N	52.6 ± 0.4	-16.6 ± 0.4
C=C1CO1.[C-]#N	53.1 ± 0.4	50.0 ± 0.4
O=C1C[C-]=NC1	55.7 ± 0.4	44.0 ± 0.4
C=C([CH2-])OC#N	56.9 ± 0.5	45.7 ± 0.4
[C-]#[N+]CC(=C)[O-]	61.5 ± 0.5	23.4 ± 0.4
[CH-]=C(O)CC#N	63.7 ± 0.4	42.9 ± 0.4
N#CC/C=C\[O-]	82.3 ± 0.5	2.1 ± 0.4
N=C1C=C([O-])C1	98.5 ± 0.4	8.5 ± 0.4